Calculated reactions, lowest barriers found (gas phase, electronic energies; reactants and products apart; closed-shell steps only; machine-learned potential)

reactant: N#C/C=C\OC[SiH3]
product: C1=CCOC[SiH2]N=1
reaction energy: +9 ± 2 kJ/mol
barrier: 246 ± 2 kJ/mol

reactant: N#C/C=C\OC[SiH3]
product: O=CC=C=NC[SiH3]
reaction energy: +29 ± 2 kJ/mol
barrier: 269 ± 2 kJ/mol

reactant: N#C/C=C\OC[SiH3]
product: C=CC#N.O=C[SiH3]
reaction energy: +66 ± 2 kJ/mol
barrier: 311 ± 9 kJ/mol

reactant: O=C(C[N+](=O)[O-])OP(=O)(O)O
product: O=C1C=[N+]([O-])OP(O)(O)(O)O1
reaction energy: +90 ± 3 kJ/mol
barrier: 127 ± 3 kJ/mol

reactant: O=C(C[N+](=O)[O-])OP(=O)(O)O
product: O=C=C[N+](=O)[O-].O=P(O)(O)O
reaction energy: +127 ± 3 kJ/mol
barrier: 159 ± 3 kJ/mol

reactant: O=C(C[N+](=O)[O-])OP(=O)(O)O
product: O=C(/C=[N+](/[O-])O)OP(=O)(O)O
reaction energy: +22 ± 3 kJ/mol
barrier: 238 ± 3 kJ/mol

reactant: O=C(C[N+](=O)[O-])OP(=O)(O)O
product: C=[N+]([O-])OC(=O)OP(=O)(O)O
reaction energy: +60 ± 3 kJ/mol
barrier: 266 ± 3 kJ/mol

reactant: C/N=C1\COCCC1OC
product: C=O.CNC1=CCCOC1
reaction energy: +47 ± 3 kJ/mol
barrier: 209 ± 3 kJ/mol

reactant: C/N=C1\COCCC1OC
product: C=C(NC)C(CC=O)OC
reaction energy: -7 ± 3 kJ/mol
barrier: 259 ± 3 kJ/mol

reactant: C/N=C1\COCCC1OC
product: C/N=C1/C=CCOC1.CO
reaction energy: +59 ± 3 kJ/mol
barrier: 291 ± 3 kJ/mol

reactant: C/N=C1\COCCC1OC
product: C/N=C1\C[OH+][CH-]CC1OC
reaction energy: +345 ± 3 kJ/mol
barrier: 416 ± 3 kJ/mol

reactant: CC#CC(S)/N=C(\F)OC
product: CC#CC([S-])/[NH+]=C(\F)OC
reaction energy: +136 ± 3 kJ/mol
barrier: 157 ± 3 kJ/mol

reactant: CC#CC(S)/N=C(\F)OC
product: C/C=C1/SC1/N=C(\F)OC
reaction energy: -43 ± 3 kJ/mol
barrier: 250 ± 3 kJ/mol

reactant: CC#CC(S)/N=C(\F)OC
product: C=C=C=C/N=C(\F)OC.S
reaction energy: +105 ± 3 kJ/mol
barrier: 269 ± 3 kJ/mol

reactant: CC#CC(S)/N=C(\F)OC
product: COC1(F)N=C(S)C=C1C
reaction energy: -147 ± 3 kJ/mol
barrier: 300 ± 3 kJ/mol

reactant: CC#CC(S)/N=C(\F)OC
product: CO/C(F)=N/C1C=C(C)S1
reaction energy: -70 ± 3 kJ/mol
barrier: 312 ± 9 kJ/mol

reactant: CC#CNF.O=CCSCF
product: CC(=C=N)OC(F)CSCF
reaction energy: -284 ± 3 kJ/mol
barrier: 68 ± 3 kJ/mol

reactant: CC#CNF.O=CCSCF
product: CC#CN(F)C(O)CSCF
reaction energy: -70 ± 3 kJ/mol
barrier: 142 ± 3 kJ/mol

reactant: CC#CNF.O=CCSCF
product: C/C=C(\NF)O/C=C\SCF
reaction energy: -111 ± 3 kJ/mol
barrier: 179 ± 3 kJ/mol

reactant: C[C@H](F)[C@](C)([SiH3])Cl
product: C[C@@H]([SiH2]Cl)[C@H](C)F
reaction energy: -160 ± 2 kJ/mol
barrier: 195 ± 2 kJ/mol

reactant: C[C@H](F)[C@](C)([SiH3])Cl
product: C=C([SiH3])C(C)F.Cl
reaction energy: +75 ± 2 kJ/mol
barrier: 224 ± 2 kJ/mol

reactant: C[C@H](F)[C@](C)([SiH3])Cl
product: C/C(F)=C(/C)[SiH3].Cl
reaction energy: +59 ± 2 kJ/mol
barrier: 225 ± 2 kJ/mol

reactant: C[C@H](F)[C@](C)([SiH3])Cl
product: C[C@@H](Cl)[C@](C)(F)[SiH3]
reaction energy: +12 ± 2 kJ/mol
barrier: 230 ± 2 kJ/mol

reactant: C[C@H](F)[C@](C)([SiH3])Cl
product: CC(=[SiH2])C(C)F.Cl
reaction energy: +149 ± 2 kJ/mol
barrier: 302 ± 2 kJ/mol

reactant: C=C=NC(=O)O.CCOP(F)F
product: CC(C/C=N/C(=O)O)OP(F)F
reaction energy: -143 ± 4 kJ/mol
barrier: 204 ± 9 kJ/mol

reactant: C=C=NC(=O)O.CCOP(F)F
product: C=C(N=C(O)O)C(C)OP(F)F
reaction energy: -100 ± 4 kJ/mol
barrier: 205 ± 4 kJ/mol

reactant: CCN(CC)/N=C(/S)PC
product: CC[N+](CC)=NC([S-])=[PH2]C
reaction energy: +58 ± 3 kJ/mol
barrier: 145 ± 3 kJ/mol

reactant: CCC(=O)[C@]1(CC)CO[C@@H]1O
product: CC/C(O)=C(\CC)COC=O
reaction energy: -64 ± 2 kJ/mol
barrier: 107 ± 2 kJ/mol

reactant: CCC(=O)[C@]1(CC)CO[C@@H]1O
product: CCC(=O)C(C=O)(CC)CO
reaction energy: -42 ± 2 kJ/mol
barrier: 171 ± 2 kJ/mol

reactant: CCC(=O)[C@]1(CC)CO[C@@H]1O
product: C=C(CC)C(=O)CC.O=CO
reaction energy: -43 ± 2 kJ/mol
barrier: 202 ± 2 kJ/mol

reactant: CCC(=O)[C@]1(CC)CO[C@@H]1O
product: CCC1=COC1O.CCC=O
reaction energy: +144 ± 2 kJ/mol
barrier: 336 ± 2 kJ/mol

reactant: C=NC(C)(S)C(N)N
product: C=[NH+]C(C)([S-])C(N)N
reaction energy: +69 ± 2 kJ/mol
barrier: 132 ± 2 kJ/mol

reactant: C=NC(C)(S)C(N)N
product: C/N=C(/C)S.N=CN
reaction energy: +23 ± 2 kJ/mol
barrier: 173 ± 2 kJ/mol

reactant: C=NC(C)(S)C(N)N
product: C=NC(C)([S-])C(N)=[NH2+].[H][H]
reaction energy: +117 ± 2 kJ/mol
barrier: 211 ± 2 kJ/mol

reactant: C=NC(C)(S)C(N)N
product: C[C@]1(S)NCN[C@H]1N
reaction energy: -30 ± 2 kJ/mol
barrier: 222 ± 2 kJ/mol

reactant: C=NC(C)(S)C(N)N
product: C=NC(C)=C(N)N.S
reaction energy: +40 ± 2 kJ/mol
barrier: 229 ± 3 kJ/mol

reactant: C=NC(C)(S)C(N)N
product: C=NC(=C)C(N)N.S
reaction energy: +96 ± 2 kJ/mol
barrier: 251 ± 2 kJ/mol

reactant: C=NC(C)(S)C(N)N
product: C=NC(C)S.N=CN
reaction energy: +59 ± 2 kJ/mol
barrier: 264 ± 2 kJ/mol

reactant: C=NC(C)(S)C(N)N
product: C=NC(CS)C(N)N
reaction energy: +13 ± 2 kJ/mol
barrier: 355 ± 2 kJ/mol

reactant: O=C(F)C=C=NN1CC1
product: C1=NC1.N#CCC(=O)F
reaction energy: -51 ± 3 kJ/mol
barrier: 138 ± 3 kJ/mol

reactant: O=C(F)C=C=NN1CC1
product: C=C.[N-]=[N+]=C=CC(=O)F
reaction energy: +48 ± 3 kJ/mol
barrier: 172 ± 3 kJ/mol

reactant: O=C(F)C=C=NN1CC1
product: C=NCC(C#N)C(=O)F
reaction energy: -224 ± 3 kJ/mol
barrier: 181 ± 3 kJ/mol

reactant: O=C(F)C=C=NN1CC1
product: F.O=C=C=C=NN1CC1
reaction energy: +124 ± 3 kJ/mol
barrier: 246 ± 3 kJ/mol

reactant: O=C(F)C=C=NN1CC1
product: OC(F)=C=C=NN1CC1
reaction energy: +147 ± 3 kJ/mol
barrier: 295 ± 3 kJ/mol

reactant: C=CC/C=C/OCS(C)=O
product: C=CC/C=C/OC[S+]([CH2-])O
reaction energy: +122 ± 3 kJ/mol
barrier: 215 ± 3 kJ/mol

reactant: C=CC/C=C/OCS(C)=O
product: C=CCC1COC[S+]([CH2-])O1
reaction energy: +67 ± 3 kJ/mol
barrier: 329 ± 3 kJ/mol

reactant: C=CC/C=C/OCS(C)=O
product: C=CCC1COCS(=O)C1
reaction energy: -82 ± 3 kJ/mol
barrier: 444 ± 3 kJ/mol